Calculated reactions, lowest barriers found (gas phase, no zero-point energy; relative to the pair in contact; products in contact; ±0.6 kcal/mol)

C=[N+]([O-])[O-].N#Cc1ccc(CN=C=N)cc1
- N#Cc1ccc(CN=C=[N-])cc1.[CH2-][N+](=O)O: barrier 1 kcal/mol   energy change -3 kcal/mol  (hydrogen transfer between molecules)
- C[N+](=O)[O-].N#Cc1ccc(CN=C=[N-])cc1: barrier 6 kcal/mol   energy change -8 kcal/mol  (hydrogen transfer between molecules)

CC(=O)C=O.[Br-]
- C=C([O-])C(O)Br: barrier 45 kcal/mol   energy change +27 kcal/mol  (addition)
- CC(=O)O[CH-]Br: barrier 60 kcal/mol   energy change +50 kcal/mol
- CC(O)(Br)[C-]=O: barrier 63 kcal/mol   energy change +55 kcal/mol  (addition)
- C/C([O-])=C(\O)Br: barrier 87 kcal/mol   energy change +45 kcal/mol  (addition)